Calculated reactions, lowest barriers found (gas phase, no zero-point energy; products apart; closed-shell steps only; from a machine-learned potential)

reaction, barrier, reaction energy (kJ/mol)
NC(=O)OC(=S)Br>>N=C=O.O=C(S)Br,70 ± 2,-1 ± 2
NC(=O)OC(=S)Br>>NC(=O)Br.O=C=S,113 ± 2,-101 ± 2
NC(=O)OC(=S)Br>>N=C(O)OC(=S)Br,226 ± 2,67 ± 2
O=C(O)C[C@H]1CCC=C[C@@H]1[C@@H]1CO1>>O=CC[C@H]1C=CCC[C@@H]1CC(=O)O,262 ± 9,-83 ± 2
O=C(O)C[C@H]1CCC=C[C@@H]1[C@@H]1CO1>>CC(=O)[C@H]1C=CCC[C@@H]1CC(=O)O,268 ± 9,-118 ± 2
O=C(O)C[C@H]1CCC=C[C@@H]1[C@@H]1CO1>>CC/C=C\C(=C\CC(=O)O)C1CO1,475 ± 2,90 ± 2
CN(C)[C@H](N)[C@@H](O)Cl>>CN(C)C(N)C=O.Cl,161 ± 2,55 ± 2
CN(C)[C@H](N)[C@@H](O)Cl>>CNC.N=CC(O)Cl,243 ± 2,101 ± 2
CN(C)[C@H](N)[C@@H](O)Cl>>CN(C)/C(N)=C\Cl.O,357 ± 2,65 ± 2
CC(F)=C=NCCF>>C=CF.CC(F)C#N,167 ± 3,-41 ± 2
CC(F)=C=NCCF>>C=CN=C=C(C)F.F,265 ± 2,45 ± 2
CC(F)=C=NCCF>>C=C=C=NCCF.F,303 ± 3,85 ± 2
FC1CC=CCC1>>C1=CCCC=C1.F,244 ± 2,57 ± 2
FC1CC=CCC1>>C1=CCC=CC1.F,256 ± 2,57 ± 2
FC1CC=CCC1>>C=C/C=C\C(C)F,426 ± 9,81 ± 2
CC[C@H]1[C@H](N)[C@H]1[SiH3]>>CCC(C=N)C[SiH3],220 ± 9,-41 ± 2
CC[C@H]1[C@H](N)[C@H]1[SiH3]>>CC[C@@H]1[C-]([SiH3])[C@H]1[NH3+],279 ± 2,261 ± 2
CC[C@H]1[C@H](N)[C@H]1[SiH3]>>CC/C(=C\N)C[SiH3],281 ± 9,-39 ± 2
CC[C@H]1[C@H](N)[C@H]1[SiH3]>>CCC/C([SiH3])=C/N,307 ± 9,-43 ± 2
CO[C@H]1C=CCC[C@H]1[N+](=O)[O-]>>COC1C=CCC=C1.O=NO,234 ± 3,75 ± 3
CO[C@H]1C=CCC[C@H]1[N+](=O)[O-]>>CO[C@H]1C=CCC[C@H]1ON=O,275 ± 3,10 ± 3
CONCC(C)C(=O)OC>>C=N.COC(=O)C(C)OC,335 ± 9,-27 ± 3
CONCC(C)C(=O)OC>>COCNC(C)C(=O)OC,348 ± 4,-110 ± 3